[R]C(C)C=O (loss of methane): calculated barriers against R (gas phase, electronic energies; products apart; closed-shell steps only; lowest routes found; from a machine-learned potential, ±0.4 kcal/mol)

R = ethyl: CCC(C)C=O → C.CCC=C=O

| R | barrier relative to R = H (kcal/mol) | reaction energy (kcal/mol) |
|---|---|---|
| chloro | -3.1 | 28.9 |
| ethyl | -1.8 | 20.5 |
| methyl | -1.5 | 21.0 |
| fluoromethyl | -1.0 | 19.8 |
| H | 0.0 | 19.1 |
(R = H: 91.8 kcal/mol)